Loss of ketene: 10 computed examples (gas phase, electronic energies; products apart; closed-shell steps only; from a machine-learned potential)

barrier, reaction energy in kcal/mol
CCCC(Cl)(C=C=O)C(C)=O | C=C=O.CCC/C(Cl)=C/C=O | 81.8 ± 0.8 | +25.1 ± 0.8
CC(=O)SCN(N)CF | C=C=O.NN(CF)CS | 68.4 ± 0.6 | +33.4 ± 0.6
C=C(O)OC#CCN | C=C=O.NCC=C=O | 26.6 ± 0.6 | -22.2 ± 0.6
NC(O)(S)C=C=O | C=C=O.NC(O)=S | 40.8 ± 0.5 | -5.5 ± 0.5
CC(=O)C(C)CBr | C=C=O.CCCBr | 91.2 ± 0.5 | +28.2 ± 0.5
C=C(O)N(O)C(=C)P | C/C(P)=N/O.C=C=O | 25.7 ± 0.6 | -3.7 ± 0.6
CC(=O)C(=N)Cl | C=C=O.N=CCl | 88.2 ± 0.4 | +28.4 ± 0.4
C=C=C(OC=C)C(C)OC | C=C=O.CC#CC(C)OC | 51.9 ± 0.4 | +1.8 ± 0.4
CO[C]COC(C)=O | C=C=O.CO[C]CO | 76.8 ± 0.3 | +40.4 ± 0.3
CCCC(Cl)(C=C=O)C(C)=O | C=C=O.CCC/C(Cl)=C\C=O | 84.6 ± 0.8 | +25.5 ± 0.8